Computed reactions and barriers (electronic energies, gas phase; relative to separate molecules; ±0.8 kcal/mol)

reactant: NCCS[CH:1]=S.OC1N=C[NH:2]1
product: NCCS[CH:1]([S-])[NH+:2]1C=NC1O
bonds: formed C1–N2
barrier: 25.8 kcal/mol
reaction energy: 12.8 kcal/mol